Calculated reactions (gas phase, electronic energies; relative to separate molecules; closed-shell steps only; machine-learned potential)

reaction, barrier (kJ/mol)
C/C(P)=C/NN.C=C1SC1(C)F>>CC(=P)[C@H](C[C@H]1S[C@]1(C)F)NN  121 ± 4
C/C(P)=C/NN.C=C1SC1(C)F>>C[C@](P)(/C=N/N)C[C@H]1S[C@]1(C)F  122 ± 4
C/C(P)=C/NN.C=C1SC1(C)F>>C=C(P)[C@H](NN)[C@@]1(C)S[C@@]1(C)F  139 ± 4
COCC(C)CC#N>>C=C=N.C=CCOC  310 ± 2
COCC(C)CC#N>>C=C(C)CC#N.CO  314 ± 2
COCC(C)CC#N>>C/C=C\OC.C=C=N  316 ± 2
COCC(C)CC#N>>C/N=C1/CC(C)CO1  377 ± 2
COCC(C)CC#N>>CO[C@H]1N[C]C[C@H]1C  382 ± 3
COCC(C)CC#N>>COCC(C)C=C=N  398 ± 2
COCC(C)CC#N>>[C-]#[N+]C(C)(C)COC  414 ± 3
CCC(N)(C=O)C(C)C>>CC[C@]1(C(C)C)N[C@@H]1O  248 ± 3
CCC(N)(C=O)C(C)C>>C=C.CC(C)/C(N)=C/O  267 ± 3
CCC(N)(C=O)C(C)C>>C=O.CCC(N)=C(C)C  273 ± 3
CCC(N)(C=O)C(C)C>>C/C=C(\N)C(C)C.C=O  285 ± 3
CCC(N)(C=O)C(C)C>>CCC(C=O)=C(C)C.N  317 ± 3
CCC(N)(C=O)C(C)C>>CC.CC(C)C(=N)C=O  429 ± 3
C/C(Br)=N/CC1CN1>>C/N=C/C/N=C(/C)Br  279 ± 2
C#CC(N)C(=S)CC>>CCC1SC=C=C1N  161 ± 2
C#CC(N)C(=S)CC>>CC[C@]12[NH2+][C@H]1[C-]=CS2  183 ± 2
C#CC(N)C(=S)CC>>C#C/C(N)=C(\S)CC  236 ± 2
C#CC(N)C(=S)CC>>C#CC=N.CC[C]S  280 ± 2
C#CC(N)C(=S)CC>>C=C1CCC(=S)C1N  331 ± 2
FC1(OCBr)CCNC1>>BrCOC1=CCNC1.F  219 ± 3
FC1(OCBr)CCNC1>>BrCOC1=CNCC1.F  253 ± 3
FC1(OCBr)CCNC1>>FC1(OCBr)[CH-]C[NH2+]C1  289 ± 3
FC1(OCBr)CCNC1>>FC1=CCNC1.OCBr  309 ± 3
FC1(OCBr)CCNC1>>FCBr.O=C1CCNC1  350 ± 3
FC1(OCBr)CCNC1>>C=NCC(C)(F)OCBr  358 ± 9
FC1(OCBr)CCNC1>>F[C@H]1CNC[C@H]1OCBr  385 ± 3
C=C/C(C/C=C\C)=C(/Cl)CF>>C/C=C\CC(=C/C)/C(Cl)=C/F  163 ± 3
C=C/C(C/C=C\C)=C(/Cl)CF>>C=C(Cl)/C(=C\CF)C/C=C\C  225 ± 3
C=C/C(C/C=C\C)=C(/Cl)CF>>C/C=C\CC1(/C(Cl)=C/F)CC1  280 ± 9
C=C/C(C/C=C\C)=C(/Cl)CF>>C[C@H]1CC=C2C[C@@H]1[C@@]2(Cl)CF  281 ± 3
C=C/C(C/C=C\C)=C(/Cl)CF>>C=C=C(C/C=C\C)C(=C)Cl.F  285 ± 3
C=C/C(C/C=C\C)=C(/Cl)CF>>C=C/C(=C/C=C\C)C(=C)Cl.F  309 ± 3
C=C(OCC)N(P)C(N)=O>>CCO/C(C)=N\P.N=C=O  155 ± 3
C=C(OCC)N(P)C(N)=O>>CCO/C(C)=[N+](\P)C(=N)[O-]  166 ± 3
C=C(OCC)N(P)C(N)=O>>CCO/C(C)=[N+](/[PH-])C(N)=O  176 ± 3
C=C(OCC)N(P)C(N)=O>>C=C.CC(=O)N(P)C(N)=O  190 ± 3
C=C(OCC)N(P)C(N)=O>>C=C(NP)OCC.N=C=O  227 ± 3